Computed activation energies (gas phase, no zero-point energy; relative to separate molecules; closed-shell steps only)

**CC/C=C/NS.C[C@@H]1O[C@H]1F**
* CC/C=C/N(S)[C@@H](F)[C@H](C)O, Ea = 200 ± 3 kJ/mol
* CC([O-])CF.CC/C=C/[NH+]=S, Ea = 255 ± 9 kJ/mol

---

**C=C(N)C(N)CSC**
* CSCC(N)C(C)=N, Ea = 274 ± 2 kJ/mol
* CSC[C@@H]1N[C@]1(C)N, Ea = 275 ± 2 kJ/mol
* C[C@@]1(N)CSC[C@H]1N, Ea = 284 ± 2 kJ/mol
* C=C([NH3+])[C-](N)CSC, Ea = 320 ± 2 kJ/mol
* C=C(N)C=N.CSC, Ea = 415 ± 2 kJ/mol

---

**C=C(C)C(C)/N=C\Cl**
* Cl.[C-]#[N+]C(C)C(=C)C, Ea = 149 ± 2 kJ/mol
* C#N.C/C=C(/C)CCl, Ea = 204 ± 2 kJ/mol
* Cl.[CH]/N=C(/C)C(=C)C, Ea = 218 ± 3 kJ/mol
* C[C@@H]1N=CC[C@@]1(C)Cl, Ea = 261 ± 2 kJ/mol
* C#CC.C/C=N/CCl, Ea = 298 ± 2 kJ/mol

---

**CC(=O)NN.O=C(Cl)C1=CS1**
* CC(=O)N[NH2+]C1S/C1=C(/[O-])Cl, Ea = 1 ± 3 kJ/mol
* C=C(NN)OC(O)(Cl)C1=CS1, Ea = 165 ± 3 kJ/mol
* NNC(=O)CC1S/C1=C(/O)Cl, Ea = 215 ± 3 kJ/mol